Calculated reactions and barriers (gas phase, no zero-point energy; products apart)

reactant: O=[C:1]1[C@H](Br)CP2[C@@H:3]([O:2]1)[O:4]2
product: O=[C:1]1C(Br)CP([CH:3]=[O:2])[O:4]1
bonds: broken C1–O2, C3–O4; formed C1–O4
reaction energy: -18.5 ± 0.6 kcal/mol
barrier: 36.1 ± 0.6 kcal/mol

reactant: O=C1O[C@H:1]2O[P:2]2C[C@H]1Br
product: O=C1O[CH:1]=[O+][P-:2]CC1Br
bonds: broken C1–P2
reaction energy: +33.7 ± 2.1 kcal/mol
barrier: 43.6 ± 2.1 kcal/mol

reactant: O=C1O[C@H]2[O:1][P:2]2[CH2:3][C@H]1Br
product: O=C1O[C@@H]([OH:1])[P:2]=[CH:3][C@H]1Br
bonds: broken O1–P2, C3–H4; formed O1–H4
reaction energy: +5.3 ± 0.6 kcal/mol
barrier: 57.0 ± 0.7 kcal/mol

reactant: O=C1O[C@H]2O[P:1]2[CH2:2][C@H:3]1[Br:4]
product: O=C1O[C@H]2O[P:1]2[C@H:3]1[CH2:2][Br:4]
bonds: broken P1–C2, C3–Br4; formed P1–C3, C2–Br4
reaction energy: -8.0 ± 0.6 kcal/mol
barrier: 61.5 ± 0.6 kcal/mol

reactant: Br[C@@H:2]1CP2O[C@@H]2OC1=[O:1]
product: Br[C:2]1=C([OH:1])OC2OP2C1
bonds: broken C2–H3; formed O1–H3
reaction energy: +12.7 ± 0.6 kcal/mol
barrier: 67.2 ± 0.6 kcal/mol

reactant: C=C(N)CN[C:1](C)([NH2:2])[F:3]
product: C=C(N)CN[C:1](C)=[NH:2].[FH:3]
bonds: broken C1–F3, N2–H4; formed F3–H4
reaction energy: +6.6 ± 0.6 kcal/mol
barrier: 28.1 ± 0.6 kcal/mol

reactant: CC(F)(NC[C:2](N)=[CH2:1])[NH2:3]
product: C[C@@]1(F)NC[C@:2](N)([CH3:1])[NH:3]1
bonds: broken N3–H4; formed C1–H4, C2–N3
reaction energy: -12.6 ± 0.6 kcal/mol
barrier: 52.4 ± 0.7 kcal/mol

reactant: CC(N)(F)[NH:3]C[C:2](N)=[CH2:1]
product: C[C@@](N)(F)[N:3]1C[C@@:2]1(N)[CH3:1]
bonds: broken N3–H4; formed C1–H4, C2–N3
reaction energy: +11.3 ± 0.6 kcal/mol
barrier: 61.5 ± 0.6 kcal/mol

reactant: C=C(N)CN[C:1](F)([CH3:2])[NH2:3]
product: C=C(N)CN[C:1](F)=[CH2:2].[NH3:3]
bonds: broken C1–N3, C2–H4; formed N3–H4
reaction energy: +25.6 ± 0.6 kcal/mol
barrier: 76.4 ± 0.6 kcal/mol